Computed reactions, easiest found (gas phase, no zero-point energy; products apart; machine-learned potential, ±1.9 kJ/mol)

From CSN(S)C(=O)O

| product | barrier (kJ/mol) | reaction energy (kJ/mol) | kind |
|---|---|---|---|
| CSNS.O=C=O | 168 | -12 | loss of carbon dioxide |
| C[SH+]N([S-])C(=O)O | 179 | 161 | [1,3] hydrogen shift |
| C=S.OC(O)=NS | 192 | 121 |  |

---

From CSNC(=O)O

| product | barrier (kJ/mol) | reaction energy (kJ/mol) | kind |
|---|---|---|---|
| CSN.O=C=O | 188 | 4 | loss of carbon dioxide |
| C=S.N=C(O)O | 205 | 137 |  |
| CSN=C(O)O | 209 | 72 | [1,3] hydrogen shift |
| CSN=C=O.O | 240 | 99 | loss of water |
| CSOC(=N)O | 251 | 108 | [1,3] shift of a group |
| C=S.NC(=O)O | 297 | 59 |  |

---

From CC(=O)NN(C(=O)O)C(C)C

| product | barrier (kJ/mol) | reaction energy (kJ/mol) | kind |
|---|---|---|---|
| C/C(O)=[NH+]/N(C(=O)[O-])C(C)C | 129 | 125 | [1,6] hydrogen shift |
| C/C(O)=N/N(C(=O)O)C(C)C | 246 | 32 |  |
| C.CC(C)N(N=C=O)C(=O)O | 359 | 90 | loss of methane |